Isomers, calculated energies in kcal/mol (gas phase, no zero-point energy; best shapes found; ±0.6 kcal/mol)

isomer,energy
C[C@@H]1SCN[C@@]1(C)CCl,0
C=NC[C@@](C)(Cl)[C@H](C)S,16
C=N[C@@](C)(CCl)[C@H](C)S,17

isomer,energy
CC#C[C@@](N)(C=N)[C@H](C)CF,0
C=C=C1[C@H](N)[C@@]1(N)[C@H](C)CF,21
C[C@@H]1N=C[C@]2([C@H](C)CF)[NH2+][C-]12,32
C=C=[C-][C@@]([NH3+])(C=N)[C@H](C)CF,48

isomer,energy
C/C(Br)=C(\C)SN,0
C=C(SN)C(C)Br,1
CC(=S=N)C(C)Br,16

isomer,energy
NCC1=CCCSC1O,0
NC/C=C/CCSC=O,7
O[C@@H]1SCCC[C@]12CN2,8
NC/C(C=O)=C/CCS,10
NC[C@@]12CCCS[C@@H]1O2,10